Computed activation energies (gas phase, no zero-point energy; relative to separate molecules; from a machine-learned potential)

reactant: CO/C(=C(\C)OC#[CH:1])[CH3:2]
product: COC(/C(C)=[O+]\[C-]=[CH2:1])=[CH2:2]
bonds: broken C2–H3; formed C1–H3
barrier: 45.5 ± 0.4 kcal/mol

reactant: CO/C(C)=[C:3](/[O:2]C#[CH:1])[CH3:4]
product: C(=[CH2:1])=[O:2].COC(C)=[C:3]=[CH2:4]
bonds: broken O2–C3, C4–H5; formed C1–H5
barrier: 46.2 ± 0.4 kcal/mol

reactant: C#C[O:1]/[C:2](=C(\C)OC)[CH3:3]
product: C#C[OH:1].COC(C)=[C:2]=[CH2:3]
bonds: broken O1–C2, C3–H4; formed O1–H4
barrier: 72.6 ± 0.4 kcal/mol


reactant: F[C:1]1=[N:2]CC1S.N#C[C:3]1=C[CH2:4]C1
product: N#C[C@:3]1([C@:1]2(F)[C@@H](S)C[NH:2]2)C=[CH:4]C1
bonds: broken C4–H5; formed C1–C3, N2–H5
barrier: 33.2 ± 0.8 kcal/mol

reactant: F[C:1]1=[N:2]CC1S.N#CC1=[CH:3]C[CH2:4]1
product: N#CC1=[CH:4]C[C@@H:3]1[C@:1]1(F)[C@@H](S)C[NH:2]1
bonds: broken C4–H5; formed C1–C3, N2–H5
barrier: 35.4 ± 0.8 kcal/mol

reactant: FC1=[N:1]C[CH:2]1S.N#C[C:3]1=[CH:4]CC1
product: N#C[C:3]1([N:1]2C[C:2](S)=C2F)CC[CH2:4]1
bonds: broken C2–H5; formed N1–C3, H5–C4
barrier: 41.2 ± 0.8 kcal/mol

reactant: F[C:1]1=N[CH2:2]C1S.N#C[C:3]1=[CH:4]CC1
product: N#C[C:3]1([C@@:1]2(F)N=[CH:2][C@@H]2S)CC[CH2:4]1
bonds: broken C2–H5; formed C1–C3, H5–C4
barrier: 41.5 ± 0.9 kcal/mol